Computed reactions and barriers (gas phase, electronic energies; reactants and products apart; closed-shell steps only; machine-learned potential)

C/C(=[C:3](\C)C(C)(C)[C:2]#[CH:1])[SH:4] → CC([C:3]1(C)C(C)(C)[C:2]1=[CH2:1])=[S:4] (rearrangement): broken S4–H5; formed C1–H5, C2–C3; barrier 139 ± 3 kJ/mol   reaction energy -23 ± 3 kJ/mol

C#CC(C)(C)/C(C)=[C:1](/[CH3:2])[SH:3] → C#CC(C)(C)C(C)=[C:1]=[CH2:2].[SH2:3] (loss of hydrogen sulfide): broken C1–S3, C2–H4; formed S3–H4; barrier 345 ± 3 kJ/mol   reaction energy 118 ± 3 kJ/mol

C#CC(C)(C)/C(C)=[C:1](/[CH3:2])[SH:3] → C#CC(C)(C)C(C)=[C:1]=[S:3].[CH4:2] (loss of methane): broken C1–C2, S3–H4; formed C2–H4; barrier 398 ± 3 kJ/mol   reaction energy 67 ± 3 kJ/mol

---

C/C(Cl)=C1/C[S:1][C:2]1(C)[NH2:3] → C/C(Cl)=C(/C[SH:1])[C:2](C)=[NH:3] (rearrangement): broken S1–C2, N3–H4; formed S1–H4; barrier 143 ± 3 kJ/mol   reaction energy 4 ± 3 kJ/mol

---

CO[C@@:1](CCl)([Cl:2])[C@H:3]1C[P:4]1C → CO/[C:1](CCl)=[CH:3]/C[P:4](C)[Cl:2] (rearrangement): broken C1–Cl2, C3–P4; formed Cl2–P4; barrier 121 ± 3 kJ/mol   reaction energy -75 ± 3 kJ/mol

CO[C@@:1](CCl)([Cl:2])[C@H:3]1CP1C → CO/[C:1](CCl)=[C:3]1\CP1C.[ClH:2] (loss of hydrogen chloride): broken C1–Cl2, C3–H4; formed Cl2–H4; barrier 165 ± 3 kJ/mol   reaction energy 103 ± 3 kJ/mol

CO[C@](Cl)(CCl)[C@H:1]1C[P:2]1[CH3:3] → COC(Cl)(CCl)[CH2:1]C[P:2]=[CH2:3] (rearrangement): broken C1–P2, C3–H4; formed C1–H4; barrier 289 ± 9 kJ/mol   reaction energy 32 ± 3 kJ/mol

CO[C@](Cl)(CCl)[C@H]1[CH2:1][P:2]1[CH3:3] → CO[C@](Cl)(CCl)[C@@H]([CH3:1])[P:2]=[CH2:3] (rearrangement): broken C1–P2, C3–H4; formed C1–H4; barrier 308 ± 9 kJ/mol   reaction energy 26 ± 3 kJ/mol

---

C(#[CH:1])[CH:2]1CC[C:3]1=[NH:4] → C(=[CH2:1])=[CH:2]CC[C:3]#[N:4] (rearrangement): broken C2–C3, N4–H5; formed C1–H5; barrier 146 ± 2 kJ/mol   reaction energy -95 ± 2 kJ/mol

C#C[CH:1]1CC[C:2]1=[NH:3] → C#C[CH2:1]CC[C:2]#[N:3] (rearrangement): broken C1–C2, N3–H4; formed C1–H4; barrier 323 ± 2 kJ/mol   reaction energy -94 ± 2 kJ/mol

C#CC1C[CH2:1][C:2]1=[NH:3] → C#CC(C[CH3:1])[C:2]#[N:3] (rearrangement): broken C1–C2, N3–H4; formed C1–H4; barrier 358 ± 2 kJ/mol   reaction energy -76 ± 2 kJ/mol

---

C=CN(N)[C:4]#[CH:3].CN[CH2:1]/C=[CH:2]/Cl → C=CN(N)/[CH:4]=[CH:3]/[CH:2](Cl)/C=[CH:1]\NC (addition): broken C1–H5; formed C2–C3, H5–C4; barrier 126 ± 4 kJ/mol   reaction energy -220 ± 4 kJ/mol

C=CN(N)[C:4]#[CH:3].CN[CH2:1]/C=[CH:2]/Cl → C=CN(N)[C:4]([CH:2](Cl)/C=[CH:1]\NC)=[CH2:3] (addition): broken C1–H5; formed C2–C4, H5–C3; barrier 174 ± 4 kJ/mol   reaction energy -216 ± 4 kJ/mol

---

C[C:2](C)(C=[CH2:1])[O:3][CH2:4]C → C[C:2](C)=C[CH3:1].C[CH:4]=[O:3] (loss of acetaldehyde): broken C2–O3, C4–H5; formed C1–H5; barrier 190 ± 1 kJ/mol   reaction energy 14 ± 1 kJ/mol

C=[CH:1][C:2](C)(C)[O:3]CC → C=[C:1]=[C:2](C)C.CC[OH:3] (loss of ethanol): broken C1–H4, C2–O3; formed O3–H4; barrier 320 ± 1 kJ/mol   reaction energy 114 ± 1 kJ/mol

CC(C)(O[CH2:3]C)[CH:2]=[CH2:1] → CC1(C)O[C@H:3](C)[C@H:2]1[CH3:1] (rearrangement): broken C3–H4; formed C1–H4, C2–C3; barrier 389 ± 1 kJ/mol   reaction energy -31 ± 1 kJ/mol

---

O=[N:1]C1(O)CCC[PH:2]1 → [O-][NH+:1]1C2(O)CCC[P:2]21 (rearrangement): broken P2–H3; formed N1–P2, N1–H3; barrier 109 ± 2 kJ/mol   reaction energy 44 ± 2 kJ/mol

O=N[C:1]1([OH:2])CCC[PH:3]1 → O=N[C:1]1=[P:3]CCC1.[OH2:2] (loss of water): broken C1–O2, P3–H4; formed O2–H4; barrier 218 ± 2 kJ/mol   reaction energy 52 ± 2 kJ/mol

O=[N:1][C:2]1([OH:3])CCCP1 → C1CP[C:2](=[O:3])C1.O=[NH:1] (fragmentation): broken N1–C2, O3–H4; formed N1–H4; barrier 367 ± 9 kJ/mol   reaction energy 87 ± 9 kJ/mol

---

C[C@H]1OCC[N:1](N)[C@@H:2]1[CH3:3] → CC(OCC[NH:1]N)[CH:2]=[CH2:3] (rearrangement): broken N1–C2, C3–H4; formed N1–H4; barrier 309 ± 3 kJ/mol   reaction energy 104 ± 3 kJ/mol

C[C@H]1N(N)CC[O:3][C@@H:2]1[CH3:1] → CC(N(N)CC[OH:3])[CH:2]=[CH2:1] (rearrangement): broken C1–H4, C2–O3; formed O3–H4; barrier 320 ± 3 kJ/mol   reaction energy 68 ± 3 kJ/mol

C[C@H:1]1[O:2]CCN(N)[C@@H:3]1C → C/[CH:1]=[C:3](\C)N(N)CC[OH:2] (rearrangement): broken C1–O2, C3–H4; formed O2–H4; barrier 356 ± 3 kJ/mol   reaction energy 63 ± 3 kJ/mol

C[C@@H]1[C@@H](C)[O:1][CH2:2][CH2:3]N1N → C[C@H]([C@@H](C)[OH:1])N(N)[CH:3]=[CH2:2] (rearrangement): broken O1–C2, C3–H4; formed O1–H4; barrier 371 ± 3 kJ/mol   reaction energy 41 ± 3 kJ/mol

C[C@H]1N(N)C[CH2:3][O:2][C@@H:1]1C → CC(N(N)C[CH:3]=[O:2])[CH2:1]C (rearrangement): broken C1–O2, C3–H4; formed C1–H4; barrier 404 ± 9 kJ/mol   reaction energy 28 ± 3 kJ/mol